Computed reactions, easiest found (gas phase, no zero-point energy; products apart; closed-shell steps only; from a machine-learned potential)

Reactions of CCC(=O)/C=C\OC
  CC/C(=C/C=O)OC   activation energy 60 ± 1 kcal/mol, reaction energy 3 ± 1 kcal/mol  ([1,5] shift of a group)
  CCC(O)=C=COC   activation energy 67 ± 1 kcal/mol, reaction energy 25 ± 1 kcal/mol  ([1,3] hydrogen shift)
  C=C.COCC=C=O   activation energy 71 ± 1 kcal/mol, reaction energy 36 ± 1 kcal/mol  (loss of ethylene)
  C/C=C(O)/C=C\OC   activation energy 72 ± 1 kcal/mol, reaction energy 8 ± 1 kcal/mol  ([1,3] hydrogen shift)
  C=CC(=O)CC.C=O   activation energy 81 ± 2 kcal/mol, reaction energy 14 ± 1 kcal/mol  (loss of formaldehyde)
  CCC1(O)C=COC1   activation energy 81 ± 1 kcal/mol, reaction energy -5 ± 1 kcal/mol